Loss of hydrogen bromide, calculated (gas phase, electronic energies; products apart; closed-shell steps only; ±3 kJ/mol)

barrier, reaction energy in kJ/mol
C[C@H]1[C@]2(Br)[C@H](Cl)CN[C@]12O → Br.C/C=C1\C(=O)NCC1Cl: 91, -78
CC(Br)C1=CCC(=O)S1 → Br.C=CC1=CCC(=O)S1: 211, 78
CS/C(Br)=C(/O)Br → Br.CSC(Br)=C=O: 213, 57
CC(=O)C(C)(C)Br → Br.C=C(C)C(C)=O: 214, 81
CC(Br)C1=CCC(=O)S1 → Br.C/C=C1\C=CC(=O)S1: 217, 55
O[C@H]1NC=N[C@@H]1CBr → Br.C=C1N=CNC1O: 254, 76